[1,3] hydrogen shift, calculated (gas phase, no zero-point energy; closed-shell steps only)

barrier, reaction energy in eV
N=C(N)C(F)CS | NC(N)=C(F)CS | 2.88 ± 0.02 | 0.48 ± 0.02
CC1CCC(N=O)=C=C1N | CC1CCC(N=O)=CC1=N | 1.20 ± 0.03 | -1.73 ± 0.03
O=P(O)(O)OC(F)CO | O=P([O-])([OH2+])OC(F)CO | 2.05 ± 0.03 | 1.20 ± 0.03
C[C@@H](O)[Si@H](C)C#N | CC([OH2+])[Si](C)=C=[N-] | 2.79 ± 0.02 | 2.78 ± 0.02
O=NC1=NN(S)C1 | O=NC1=[NH+]N([S-])C1 | 2.00 ± 0.09 | 0.57 ± 0.09
C=C(NP)P([SiH3])CCC | [CH-]=C([NH2+]P)P([SiH3])CCC | 3.37 ± 0.03 | 3.09 ± 0.03